Calculated relative energies of isomers, kJ/mol (gas phase, no zero-point energy; best shapes found; machine-learned potential)

COc1ccc(CC(=O)S)cc1  0
COc1ccc(CC(O)=S)cc1  9 ± 4
COC1=C[C@@H]2OC(S)=C[C@H]2C=C1  203 ± 4

O=C1CCC1CCS  0
C[C@@H]1CCS[C@@]12CO2  13 ± 2
CC1(CCS)CC1=O  83 ± 2
C/C(CCS)=C1\CO1  126 ± 2

C#CNC(=O)NC  0
C#CNC(=O)CN  16 ± 2
C#C/N=C(\O)CN  43 ± 2
C#C/N=C(/O)CN  52 ± 2
C#CNC1(O)CN1  161 ± 2

CC(=O)C1=CC=CCC1  0
CC(=O)C1=CCCC=C1  6 ± 2
CC(=O)[C@@H]1[C@H]2C=CC[C@H]21  53 ± 2
CC(=O)C1=CC[C@@H]2C[C@H]12  54 ± 2
C[C@@]12O[C@H]3C=C1[C@@H]2CC3  319 ± 2

NC1CC[SiH2]C1  0
CC[SiH2]/C=C/N  34 ± 2
CC[SiH2]CC=N  38 ± 2

CC1(F)C=CCC=N1  0
CC1=CC(F)CC=N1  8 ± 2
C[C@@]1(F)[C@H]2C=CCN21  91 ± 2